Calculated reactions, lowest barriers found (gas phase, electronic energies; reactants and products apart; ±0.7 kcal/mol)

Start: CC/N=C1/CP1.CNNCCCl
- C=C(NCC)PN(C)NCCCl: barrier 27 kcal/mol, ΔE -32 kcal/mol
- CC/N=C/CPN(CCCl)NC: barrier 44 kcal/mol, ΔE -35 kcal/mol
Start: C=C(F)C1CCN1C(Cl)Cl
- C/C(F)=C/CCN=C(Cl)Cl: barrier 48 kcal/mol, ΔE -13 kcal/mol
- C=C(F)C(CCCl)/N=C/Cl: barrier 66 kcal/mol, ΔE -10 kcal/mol
- C#CC1CCN1C(Cl)Cl.F: barrier 77 kcal/mol, ΔE 29 kcal/mol  (loss of hydrogen fluoride)